Computed barriers and reaction energies (electronic energies, gas phase; products apart, ions in contact; from a machine-learned potential)

C=C(O)C(CN)[O:1][NH:2]SC → C=C(O)C(CN)[O-:1].C[S+]=[NH:2] (dissociation): broken O1-N2; barrier 39.3 ± 2.1 kcal/mol, ΔE = 34.2 ± 2.1 kcal/mol

CSNO[CH:2](C(O)=[CH2:1])[CH2:3][NH2:4] → CSNO/[CH:2]=C(\O)[CH3:1].[CH2:3]=[NH:4] (fragmentation): broken C2-C3, N4-H5; formed C1-H5; barrier 55.5 ± 0.7 kcal/mol, ΔE = 20.4 ± 0.7 kcal/mol

CSNOC(CN)C(=[CH2:1])[OH:2] → CSNOC(CN)C([CH3:1])=[O:2] ([1,3] hydrogen shift): broken O2-H3; formed C1-H3; barrier 60.3 ± 0.7 kcal/mol, ΔE = -12.1 ± 0.7 kcal/mol

CSNOC(CN)[C:2](=[CH2:1])[OH:3] → CSNOC(CN)[C:2]#[CH:1].[OH2:3] (loss of water): broken C1-H4, C2-O3; formed O3-H4; barrier 79.0 ± 0.7 kcal/mol, ΔE = 32.9 ± 0.7 kcal/mol